Calculated reaction path (gas phase, no zero-point energy; machine-learned potential, ±0.7 kcal/mol)

C=C(C)C1C=C(N)CP1 → C=C(C)[C@@H]1C[C@@]2(N)CP12

Reactant (Å):
C 0.106 2.093 -1.102
C -0.886 1.253 -0.795
C -2.249 1.369 -1.410
C -0.711 0.117 0.176
C 0.506 0.156 1.052
C 1.163 -0.998 1.232
N 2.202 -1.225 2.135
C 0.619 -2.193 0.503
P -0.611 -1.534 -0.720
H 1.087 1.993 -0.660
H -0.048 2.893 -1.813
H -2.512 0.459 -1.953
H -3.008 1.505 -0.636
H -2.303 2.209 -2.099
H -1.620 0.074 0.791
H 0.774 1.067 1.575
H 2.642 -0.388 2.481
H 2.883 -1.893 1.817
H 1.397 -2.766 -0.006
H 0.129 -2.870 1.206
H 0.358 -1.086 -1.649

Transition state (Å), 56 kcal/mol above it:
C -0.171 2.257 -1.173
C -0.982 1.268 -0.788
C -2.434 1.242 -1.166
C -0.529 0.088 0.009
C 0.908 0.131 0.500
C 1.267 -1.104 1.076
N 2.242 -1.308 1.970
C 0.535 -2.207 0.411
P -0.307 -1.449 -1.089
H 0.880 2.274 -0.923
H -0.546 3.072 -1.777
H -2.660 0.341 -1.738
H -3.062 1.219 -0.274
H -2.702 2.114 -1.758
H -1.242 -0.108 0.820
H 1.345 1.053 0.878
H 2.682 -0.540 2.440
H 2.612 -2.228 2.116
H 1.149 -3.088 0.225
H -0.296 -2.498 1.067
H 1.232 -0.291 -0.703

Product (Å), at 15 kcal/mol:
C -0.144 2.340 -0.934
C -0.931 1.286 -0.700
C -2.271 1.153 -1.366
C -0.584 0.149 0.207
C 0.764 0.152 0.950
C 1.206 -1.257 0.582
N 2.554 -1.691 0.464
C 0.179 -2.264 0.933
P -0.163 -1.467 -0.708
H 0.820 2.466 -0.465
H -0.463 3.120 -1.613
H -2.323 0.231 -1.947
H -3.067 1.106 -0.620
H -2.469 1.991 -2.030
H -1.429 -0.033 0.877
H 0.712 0.347 2.025
H 3.130 -0.994 0.013
H 2.954 -1.909 1.367
H 0.508 -3.291 0.836
H -0.508 -2.073 1.750
H 1.443 0.876 0.503

Changing bonds at start, saddle and product (Å; atoms numbered as listed): P9–H21 1.41, 1.96, 3.09; C5–H21 2.98, 1.31, 1.09; C6–P9 2.69, 2.70, 1.89